Lowest calculated barriers found (electronic energies, gas phase; reactants and products apart; closed-shell steps only; ±0.5 kcal/mol)

From C#CC#CCS
  C=C=C=C1CS1   reaction energy 1.0 kcal/mol; activation energy 56.8 kcal/mol
  C#C/C=C1\CS1   reaction energy -7.3 kcal/mol; activation energy 66.1 kcal/mol
  C=C=C=C=CS   reaction energy 3.7 kcal/mol; activation energy 70.0 kcal/mol

From C=[N+](C)[O-].OCS
  C=O.CN(O)CS   reaction energy -1.5 kcal/mol; activation energy 14.5 kcal/mol
  CN(O)COCS   reaction energy -15.1 kcal/mol; activation energy 18.8 kcal/mol
  C=S.O.[CH]N(C)O   reaction energy 44.3 kcal/mol; activation energy 37.7 kcal/mol
  C=NC.OCSO   reaction energy -20.4 kcal/mol; activation energy 47.1 kcal/mol